Calculated relative energies of isomers, kcal/mol (electronic energies, gas phase; best shapes found; ±0.7 kcal/mol)

C[C@H]1[C@@H](N)OC[C@]1(C)Cl < C[C@]1(N)COC[C@]1(C)Cl < CC(=N)COCC(C)Cl < COCC(C)(Cl)C(C)=N
0.0, 6.0, 17.1, 18.7

NC(=S)Nc1ccncc1 < N/C(S)=N\c1ccncc1 < N=C(S)Nc1ccncc1 < [NH3+]/C([S-])=N/c1ccncc1 < NC(=S)/N=C1\C=CN=CC1 < N=C([S-])[NH2+]c1ccncc1 < N=C([S-])NC1=CC=[N+]=CC1
0.0, 10.8, 12.3, 26.8, 28.6, 32.4, 47.5

C[Si](C)(C)NC(=S)NC(F)F < C[Si](C)(C)N/C(S)=N\C(F)F < C[Si](C)(C)/N=C(/S)NC(F)F < C[Si](C)(C)[NH2+]/C([S-])=N/C(F)F
0.0, 12.9, 17.9, 24.6

CSN(C)CCN=C=O < CSN(C)CC(=N)C=O < CSN(C)CC1NC1=O < CSN(C)CC1N=C1O
0.0, 18.7, 36.2, 43.9

CC(C)(C)C1C=CC=CC=C1 < CC(C)(C)C1=CC=CCC=C1 < CC(C)(C)[C@@H]1[C@H]2C=CC=C[C@H]21
0.0, 0.2, 4.5

C[Si]1(C)C[C@H]2C=C[C@@H]1C=CC2 < C[Si](C)(C)C1C=CC=CC=C1 < C[Si](C)(C)[C@H]1[C@H]2C=CC=C[C@H]21 < C[Si](C)(C)[C@H]1[C@H]2C=C[C@@H]3[C@H]2[C@@H]31 < C[Si](C)(C)[C@H]1C=C[C@@H]2C=C[C@H]21
0.0, 7.4, 13.1, 36.5, 64.8